Computed reactions, easiest found (gas phase, no zero-point energy; reactants and products apart; closed-shell steps only; machine-learned potential)

Start: CC(N)/C(C#N)=N/CO
→ CC(N)C(=C=N)/N=C/O: activation energy 235 ± 3 kJ/mol   energy change 62 ± 3 kJ/mol  ([1,5] hydrogen shift)
→ C[C@@H](N)[C@@]1(/N=C/O)C=N1: activation energy 244 ± 9 kJ/mol   energy change 107 ± 3 kJ/mol
→ CC=N.N=C=C=NCO: activation energy 272 ± 3 kJ/mol   energy change 272 ± 3 kJ/mol
→ C/C(N)=C(/C#N)NCO: activation energy 288 ± 3 kJ/mol   energy change -35 ± 3 kJ/mol  ([1,3] hydrogen shift)
→ C=CN.N=C=C=NCO: activation energy 304 ± 3 kJ/mol   energy change 284 ± 3 kJ/mol
→ CC1NC(=N)/C1=N\CO: activation energy 360 ± 3 kJ/mol   energy change 37 ± 3 kJ/mol


Start: CC1=C(F)NOC1(N)O
→ Cc1c(F)[nH]oc1=O.N: activation energy 159 ± 3 kJ/mol   energy change -32 ± 3 kJ/mol  (loss of ammonia)
→ Cc1c(F)noc1N.O: activation energy 172 ± 3 kJ/mol   energy change -48 ± 3 kJ/mol  (loss of water)
→ Cc1c(F)[nH]oc1=N.O: activation energy 184 ± 3 kJ/mol   energy change 18 ± 3 kJ/mol  (loss of water)
→ C/C(C(N)=O)=C(\F)NO: activation energy 269 ± 9 kJ/mol   energy change -64 ± 3 kJ/mol
→ C[C@@]12[C@H](F)N1O[C@@]2(N)O: activation energy 284 ± 3 kJ/mol   energy change 102 ± 3 kJ/mol


Start: BCCC(C)C.S=C1SN=C1S
→ CC(C)CCBSC1=C(S)NS1: activation energy 212 ± 4 kJ/mol   energy change -190 ± 4 kJ/mol  (addition)


Start: C#CC(C)(CCCC)O[SiH3]
→ C=C=C(C)CCCC.O=[SiH2]: activation energy 192 ± 3 kJ/mol   energy change 103 ± 3 kJ/mol
→ CCCCC1(C)C=C[SiH2]O1: activation energy 254 ± 3 kJ/mol   energy change -179 ± 3 kJ/mol
→ C#CC(=C)CCCC.O[SiH3]: activation energy 263 ± 3 kJ/mol   energy change 53 ± 3 kJ/mol
→ C#C/C(C)=C\CCC.O[SiH3]: activation energy 264 ± 3 kJ/mol   energy change 41 ± 3 kJ/mol
→ C#C/C(C)=C/CCC.O[SiH3]: activation energy 270 ± 3 kJ/mol   energy change 48 ± 3 kJ/mol
→ CCCCC(C)=C=C[SiH2]O: activation energy 280 ± 3 kJ/mol   energy change -107 ± 3 kJ/mol
→ CCCCC(O[SiH3])=C1CC1: activation energy 430 ± 3 kJ/mol   energy change 0 ± 3 kJ/mol


Start: CC(C)=C1OCOC1C
→ C/C=C(\OC=O)C(C)C: activation energy 290 ± 2 kJ/mol   energy change -48 ± 2 kJ/mol
→ C=O.CC(=O)C=C(C)C: activation energy 382 ± 3 kJ/mol   energy change 51 ± 2 kJ/mol  (loss of formaldehyde)


Start: CSC1=CN=C=NS1
→ CSC(=S)/C=N\C#N: activation energy 44 ± 9 kJ/mol   energy change -138 ± 2 kJ/mol  (ring opening)


Start: CCN1C(=O)C1(N)O
→ CCNC(=O)C(N)=O: activation energy 15 ± 2 kJ/mol   energy change -251 ± 2 kJ/mol
→ CC/N=C(/O)C(=N)O: activation energy 75 ± 2 kJ/mol   energy change -109 ± 2 kJ/mol
→ CC/N=C(/N)O.[C-]#[O+]: activation energy 122 ± 2 kJ/mol   energy change -114 ± 2 kJ/mol  (retro-[2+1] cycloaddition)


Start: OC1(/C=C\S)CCO1
→ OCC/C(O)=C\C=S: activation energy 70 ± 2 kJ/mol   energy change -51 ± 2 kJ/mol
→ O=C(/C=C\S)CCO: activation energy 153 ± 2 kJ/mol   energy change -87 ± 2 kJ/mol


Start: C=C=NOC#CSCC
→ C=C.C=C=NOC=C=S: activation energy 174 ± 3 kJ/mol   energy change 49 ± 3 kJ/mol  (loss of ethylene)


Start: CCC(C)(N)C1(C)C=C1
→ CC[C@@]1(N)C[C@@H]2C[C@@]21C: activation energy 235 ± 9 kJ/mol   energy change -98 ± 3 kJ/mol
→ C=C(CC)C1(C)C=C1.N: activation energy 300 ± 3 kJ/mol   energy change 66 ± 3 kJ/mol  (loss of ammonia)
→ C.CCC(=N)C1(C)C=C1: activation energy 407 ± 9 kJ/mol   energy change 51 ± 3 kJ/mol  (loss of methane)
→ CC1C=C1.CCC(C)=N: activation energy 414 ± 3 kJ/mol   energy change 70 ± 3 kJ/mol
→ CC.CC(=N)C1(C)C=C1: activation energy 422 ± 3 kJ/mol   energy change 55 ± 3 kJ/mol  (loss of ethane)


Start: CCC(CC)OC(CC)SS
→ CCC(O)CC.CCC=S=S: activation energy 147 ± 3 kJ/mol   energy change 98 ± 3 kJ/mol
→ CCC(CC)SS.CCC=O: activation energy 315 ± 9 kJ/mol   energy change 34 ± 3 kJ/mol


Start: O=C1[BH2-][SH+]C1
→ O=C1BSC1.[H][H]: activation energy 111 ± 1 kJ/mol   energy change 23 ± 2 kJ/mol  (loss of hydrogen)
→ SBC1CO1: activation energy 174 ± 1 kJ/mol   energy change -39 ± 1 kJ/mol
→ OC12[BH2-][S+]1C2: activation energy 181 ± 2 kJ/mol   energy change -11 ± 1 kJ/mol
→ SCC1BO1: activation energy 195 ± 1 kJ/mol   energy change -57 ± 1 kJ/mol
→ OC1=C[SH+][BH2-]1: activation energy 277 ± 2 kJ/mol   energy change 20 ± 2 kJ/mol  ([1,3] hydrogen shift)